Calculated reactions (gas phase, electronic energies; relative to separate molecules; from a machine-learned potential)

reactant: Br[CH:3]1[CH2:1][S:2]1.CO[CH:5]=[CH2:4]
product: CO[CH2:5][CH2:4][CH:3](Br)[CH:1]=[S:2]
bonds: broken C1–H6, S2–C3; formed C3–C4, H6–C5
barrier: 166 ± 9 kJ/mol
reaction energy: -99 ± 2 kJ/mol

reactant: Br[CH:2]1C[S:1]1.CO[CH:4]=[CH2:3]
product: CO[C@@H:4]1[C@@H:2](Br)C[S:1][CH2:3]1
bonds: broken S1–C2; formed S1–C3, C2–C4
barrier: 207 ± 9 kJ/mol
reaction energy: -171 ± 2 kJ/mol

---

reactant: C1SC1C[OH:1].CO[CH:3]=[CH2:2]
product: CO[C@H:3]([O:1]C[C@@H]1CS1)[CH3:2]
bonds: broken O1–H4; formed O1–C3, H4–C2
barrier: 198 ± 3 kJ/mol
reaction energy: -77 ± 3 kJ/mol

reactant: C1SC1C[OH:1].CO[CH:3]=[CH2:2]
product: CO[CH2:3][CH2:2][O:1]CC1CS1
bonds: broken O1–H4; formed O1–C2, H4–C3
barrier: 276 ± 3 kJ/mol
reaction energy: -31 ± 3 kJ/mol

reactant: CO[CH:3]=[CH2:2].O[CH2:1]C1CS1
product: CO[C@@H:3]([C@@H:1](O)[C@@H]1CS1)[CH3:2]
bonds: broken C1–H4; formed C1–C3, H4–C2
barrier: 382 ± 3 kJ/mol
reaction energy: -106 ± 3 kJ/mol

---

reactant: CO[CH:4]=[CH2:3].N#Cc1c[cH:2]c(C2CS2)c[cH:1]1
product: CO[C@@H:4]1[C@H:1]2C=C([C@H]3CS3)[C@H:2](C=C2C#N)[CH2:3]1
bonds: formed C1–C4, C2–C3
barrier: 158 ± 4 kJ/mol
reaction energy: 2 ± 4 kJ/mol

reactant: C=[CH:3]OC.N#C[c:2]1cc[c:1](C2CS2)cc1
product: C=[C:3](OC)[C@:1]1([C@H]2CS2)C=C[C@@H:2](C#N)C=C1
bonds: broken C3–H4; formed C1–C3, C2–H4
barrier: 277 ± 4 kJ/mol
reaction energy: 55 ± 4 kJ/mol

reactant: C=CO[CH3:3].N#C[c:2]1cc[c:1](C2CS2)cc1
product: C=CO[CH2:3][C@:2]1(C#N)C=C[C@@H:1]([C@H]2CS2)C=C1
bonds: broken C3–H4; formed C1–H4, C2–C3
barrier: 333 ± 10 kJ/mol
reaction energy: 61 ± 4 kJ/mol

---

reactant: C([CH2:1]C1CS1)=[CH2:2].CO[CH:4]=[CH2:3]
product: CO[CH2:4][CH2:3][CH2:2]/C=[CH:1]/C1CS1
bonds: broken C1–H5; formed C2–C3, H5–C4
barrier: 157 ± 3 kJ/mol
reaction energy: -91 ± 3 kJ/mol

reactant: C([CH2:1]C1CS1)=[CH2:2].CO[CH:4]=[CH2:3]
product: CO[C@@H:4]([CH2:2]/C=[CH:1]/[C@@H]1CS1)[CH3:3]
bonds: broken C1–H5; formed C2–C4, H5–C3
barrier: 163 ± 3 kJ/mol
reaction energy: -102 ± 3 kJ/mol

reactant: C([CH2:1]C1CS1)=[CH2:2].CO[CH:4]=[CH2:3]
product: CO[C@H:4]([CH2:2]/C=[CH:1]\[C@H]1CS1)[CH3:3]
bonds: broken C1–H5; formed C2–C4, H5–C3
barrier: 164 ± 3 kJ/mol
reaction energy: -98 ± 3 kJ/mol

reactant: C=CCC1[CH2:1][S:2]1.CO[CH:4]=[CH2:3]
product: C=CC[C@H]1[CH2:1][CH2:3][C@H:4](OC)[S:2]1
bonds: broken C1–S2; formed C1–C3, S2–C4
barrier: 246 ± 9 kJ/mol
reaction energy: -166 ± 3 kJ/mol